[R]CN=C=N with formic acid (addition): computed barriers for 8 substituents R (electronic energies, gas phase; relative to separate molecules; lowest routes found; from a machine-learned potential, ±3 kJ/mol)

R = methoxy: COCN=C=N.O=CO → COCN(C#N)C(O)O

barrier, reaction energy (kJ/mol)
fluoro: 111, -14
methoxy: 117, -4
methyl: 122, -13
trifluoromethyl: 122, -8
H: 123, -12
aminomethyl: 126, -15
difluoromethyl: 128, -12
formyl: 133, -22